Easiest reactions found, calculated (gas phase, no zero-point energy; reactants and products apart; closed-shell steps only; from a machine-learned potential)

Start: CC=C=C(CC)C(C)O
→ CC=O.CCC#CCC: ΔE +14.2 ± 0.4 kcal/mol; activation energy 43.7 ± 0.4 kcal/mol  (loss of acetaldehyde)
→ C=CC(=C=CC)CC.O: ΔE +11.6 ± 0.4 kcal/mol; activation energy 68.2 ± 0.4 kcal/mol  (loss of water)
Start: CSC=O.OCCCO
→ CS.O=COCCCO: ΔE -7.0 ± 0.6 kcal/mol; activation energy 38.2 ± 0.6 kcal/mol
→ CSC(O)OCCCO: ΔE -1.9 ± 0.6 kcal/mol; activation energy 40.4 ± 0.7 kcal/mol  (addition)
→ CSCCCO.O=CO: ΔE -12.0 ± 0.6 kcal/mol; activation energy 76.2 ± 0.7 kcal/mol
Start: CC(O)C(=O)C#CC#CCN
→ C=CO.NCC#CC=C=C=O: ΔE +32.8 ± 0.8 kcal/mol; activation energy 59.0 ± 0.8 kcal/mol
→ CC1OC(C#CCN)=CC1=O: ΔE -30.2 ± 0.8 kcal/mol; activation energy 87.0 ± 0.8 kcal/mol
Start: CCC(=C\Cl)/N=C/N
→ CCC1=N[C@@H](N)[C@@H]1Cl: ΔE +10.3 ± 0.6 kcal/mol; activation energy 32.2 ± 0.6 kcal/mol  (ring closure (ring of 4))
→ CC/C(=C\Cl)NC=N: ΔE +2.0 ± 0.6 kcal/mol; activation energy 47.1 ± 0.6 kcal/mol  ([1,3] hydrogen shift)
→ C=C.NCN=C=CCl: ΔE +52.6 ± 0.6 kcal/mol; activation energy 78.1 ± 0.6 kcal/mol  (loss of ethylene)
Start: B[C@@H](C)[C@](O)(Cl)C#C
→ C#CC(=[OH+])C(C)[BH2-]Cl: ΔE -17.5 ± 0.6 kcal/mol; activation energy 3.1 ± 0.6 kcal/mol  ([1,3] shift of a group)
→ BC(C)C(=O)C#C.Cl: ΔE +4.8 ± 0.6 kcal/mol; activation energy 30.1 ± 0.6 kcal/mol  (loss of hydrogen chloride)
→ C[C@@H]1BC=C[C@@]1(O)Cl: ΔE -48.2 ± 0.6 kcal/mol; activation energy 50.8 ± 0.6 kcal/mol
→ BC=C.C=C=C(O)Cl: ΔE +24.4 ± 0.6 kcal/mol; activation energy 54.2 ± 0.6 kcal/mol
Start: CC(F)(F)C#N.N#CCCCN
→ CC(F)(F)C(=N)N=C=CCCN: ΔE +14.6 ± 0.8 kcal/mol; activation energy 44.2 ± 0.9 kcal/mol  (addition)
Start: C1=NC12CS2.CC12O[S+]1[C-]2O
→ C[C@@]1([C@H]2N[C@@]23CS3)OSC1=O: ΔE -59.9 ± 0.8 kcal/mol; activation energy 1.7 ± 0.8 kcal/mol
→ C[C@@]1(N2C[C@]23CS3)OSC1=O: ΔE -56.5 ± 0.8 kcal/mol; activation energy 17.2 ± 0.8 kcal/mol
→ C1=NC12CS2.CC(=C=O)OS: ΔE +4.5 ± 0.8 kcal/mol; activation energy 43.8 ± 0.8 kcal/mol
Start: O=C=NC#CC=O
→ O=C1N=C=C=CO1: ΔE +35.6 ± 0.5 kcal/mol; activation energy 43.1 ± 0.5 kcal/mol  (ring closure (ring of 6))
→ O=C=C=C=NC=O: ΔE -5.4 ± 0.5 kcal/mol; activation energy 59.5 ± 0.6 kcal/mol  ([1,5] hydrogen shift)
→ O=C=C=CN=C=O: ΔE -9.5 ± 0.5 kcal/mol; activation energy 78.3 ± 0.5 kcal/mol  ([1,3] hydrogen shift)
Start: C[C@@H]1O[C@]1(CS)CCl
→ C[C@@H]1OC[C@@]1(Cl)CS: ΔE +0.3 ± 0.6 kcal/mol; activation energy 61.5 ± 0.6 kcal/mol
→ C=CC(O)(CS)CCl: ΔE -6.4 ± 0.6 kcal/mol; activation energy 64.2 ± 0.6 kcal/mol
→ CC(O)/C(=C\S)CCl: ΔE -8.1 ± 0.6 kcal/mol; activation energy 64.7 ± 0.6 kcal/mol
→ CC(O)/C(=C\Cl)CS: ΔE -5.3 ± 0.6 kcal/mol; activation energy 67.8 ± 0.6 kcal/mol
→ CC=O.S/C=C/CCl: ΔE +8.0 ± 0.6 kcal/mol; activation energy 77.5 ± 0.6 kcal/mol  (loss of acetaldehyde)
→ C=C(CCl)C(C)OS: ΔE +11.9 ± 0.6 kcal/mol; activation energy 79.6 ± 0.6 kcal/mol
→ C=S.C[C@@H]1O[C@@H]1CCl: ΔE +31.9 ± 0.6 kcal/mol; activation energy 93.0 ± 0.6 kcal/mol
Start: CC1=C=NC(C#N)C(CO)=N1
→ Cc1[c-][nH+]c(C#N)c(CO)n1: ΔE -28.3 ± 0.8 kcal/mol; activation energy 48.0 ± 0.8 kcal/mol  ([1,2] hydrogen shift)
→ Cc1nc(CO)cnc1C#N: ΔE -74.0 ± 0.8 kcal/mol; activation energy 51.8 ± 0.8 kcal/mol  ([1,3] shift of a group)
→ CC1=N/C(=C\O)C(C#N)N[C]1: ΔE -17.6 ± 0.8 kcal/mol; activation energy 53.4 ± 0.8 kcal/mol  ([1,6] hydrogen shift)
Start: C=C1NCC1=S.SC(S)C1CC1
→ S=C1CN[C@@H]1CS[C@@H](S)C1CC1: ΔE -19.9 ± 0.8 kcal/mol; activation energy 43.3 ± 0.9 kcal/mol  (addition)
→ SC1=C(CC2(C(S)S)CC2)NC1: ΔE -17.4 ± 0.8 kcal/mol; activation energy 48.5 ± 0.9 kcal/mol  (addition)
Start: CC1=C(C)[C@H](C)[C@@H]1C
→ C/C=C(C)\C(C)=C\C: ΔE -3.5 ± 0.3 kcal/mol; activation energy 39.1 ± 0.3 kcal/mol  (ring opening)
→ C=C=C(C)C(C)CC: ΔE +10.2 ± 0.3 kcal/mol; activation energy 103.4 ± 0.4 kcal/mol